[R]c1ccc(CN)[nH]1 ([1,5] hydrogen shift): calculated barriers against R (electronic energies, gas phase; lowest routes found; from a machine-learned potential, ±0.02 eV)

R = chloro: NCc1ccc(Cl)[nH]1 → NCC1=NC(Cl)C=C1

| R | barrier (eV) | reaction energy (eV) |
|---|---|---|
| hydroxy | 2.32 | 0.62 |
| chloro | 2.34 | 0.61 |
| aminomethyl | 2.23 | 0.60 |
| H | 2.18 | 0.58 |
| dimethylamino | 2.26 | 0.72 |